Easiest reactions found, calculated (electronic energies, gas phase)

reaction, barrier, reaction energy (kcal/mol)
OC1=NCOOO1 -> O=C/N=C(/O)OO | 35.2 ± 2.1 | -54.6 ± 0.5
OC1=NCOOO1 -> O=C1NCOOO1 | 37.6 ± 0.5 | -10.4 ± 0.5
OC1=NCOOO1 -> OC1=NC(O)OO1 | 44.2 ± 0.5 | -59.8 ± 0.5